[R]C(=C)C with nitrone ([3+2] cycloaddition): computed barriers for 7 substituents R (electronic energies, gas phase; relative to separate molecules; lowest routes found; ±0.8 kcal/mol)

R = 2-thienyl: C=C(C)c1cccs1.C=[N+](C)[O-] → CN1CC(C)(c2cccs2)CO1

barrier, reaction energy (kcal/mol)
- methoxycarbonyl  11.0  -28.4
- trimethylsilyl  14.3  -28.3
- H  14.7  -30.5
- bromo  14.8  -30.5
- 4-pyridyl  15.1  -27.8
- 4-aminophenyl  16.1  -27.3
- 2-thienyl  16.8  -26.4